Computed reactions, easiest found (gas phase, no zero-point energy; products apart; ±3 kJ/mol)

reaction, reaction energy, barrier (kJ/mol)
FC(=S)[C@H](F)[C@@]1(F)CO1 >> O=C(F)CS/C(F)=C\F  -96  131
FC(=S)[C@H](F)[C@@]1(F)CO1 >> O=C(CF)C(F)C(F)=S  -63  260
FC(=S)[C@H](F)[C@@]1(F)CO1 >> F/C(S)=C(\F)C1(F)CO1  45  263
FC(=S)[C@H](F)[C@@]1(F)CO1 >> F.FC(=S)/C(F)=C1\CO1  89  282
FC(=S)[C@H](F)[C@@]1(F)CO1 >> F.FC(=C=S)C1(F)CO1  110  295
FC(=S)[C@H](F)[C@@]1(F)CO1 >> FC=C=S.O=C(F)CF  29  303